Reactions found by calculation (gas phase, electronic energies; products apart; closed-shell steps only; from a machine-learned potential)

C[C@H]1C[C@H:2](/C(F)=C(/Br)[CH3:1])[CH2:3]1 → CC(C/[CH:2]=C(\F)C(Br)=[CH2:1])[CH3:3] (rearrangement): broken C1–H4, C2–C3; formed C3–H4; reaction energy -5.3 ± 0.7 kcal/mol   Ea = 66.8 ± 0.7 kcal/mol

C[C@H]1C[C@H](/C(F)=[C:2](\[CH3:1])[Br:3])C1 → C[C@H]1C[C@H](C(F)=[C:2]=[CH2:1])C1.[BrH:3] (loss of hydrogen bromide): broken C1–H4, C2–Br3; formed Br3–H4; reaction energy 35.5 ± 0.7 kcal/mol   Ea = 73.2 ± 0.7 kcal/mol

[SiH3]/C(C=[O:1])=C/C=[CH2:2] → [SiH3]C1=C[O:1][CH2:2]C=C1 (ring closure (ring of 6)): formed O1–C2; reaction energy -2.1 ± 0.5 kcal/mol   Ea = 23.5 ± 0.5 kcal/mol

O=[CH:1]/C([SiH3])=C\C=[CH2:2] → O=[C:1]=C([SiH3])/C=C\[CH3:2] ([1,5] hydrogen shift): broken C1–H3; formed C2–H3; reaction energy -4.6 ± 0.5 kcal/mol   Ea = 31.3 ± 0.5 kcal/mol

C=[CH:2]/C=C(/[SiH3])C=[O:1] → C=[C:2]=C/C([SiH3])=C\[OH:1] ([1,5] hydrogen shift): broken C2–H3; formed O1–H3; reaction energy 18.2 ± 0.5 kcal/mol   Ea = 41.6 ± 0.5 kcal/mol

O=C/[C:1]([SiH3])=C\C=[CH2:2] → O=C[C:1]1([SiH3])C=C[CH2:2]1 (ring closure (ring of 4)): formed C1–C2; reaction energy 13.9 ± 0.5 kcal/mol   Ea = 47.4 ± 0.5 kcal/mol

[SiH3]/C(C=[O:1])=[CH:2]/[CH:3]=[CH2:4] → [SiH3]C1=C[O:1][C@H:3]2[C@@H:2]1[CH2:4]2 (rearrangement): formed O1–C3, C2–C4; reaction energy 8.0 ± 0.5 kcal/mol   Ea = 55.8 ± 2.1 kcal/mol

[SiH3]/[C:3](=C/C=[CH2:4])[CH:2]=[O:1] → [SiH3][C@:3]12C=C[CH2:4][C@H:2]1[O:1]2 (rearrangement): formed O1–C3, C2–C4; reaction energy 10.9 ± 0.5 kcal/mol   Ea = 59.0 ± 2.1 kcal/mol

ClCC(/C(=C\C=[CH2:2])C1CCC1)=[O:1] → ClCC1=C(C2CCC2)C=C[CH2:2][O:1]1 (ring closure (ring of 6)): formed O1–C2; reaction energy -1.9 ± 0.8 kcal/mol   Ea = 27.0 ± 0.8 kcal/mol

C=[CH:2]/C=C(\C(CCl)=[O:1])C1CCC1 → C=[C:2]=C/C(=C(/CCl)[OH:1])C1CCC1 ([1,5] hydrogen shift): broken C2–H3; formed O1–H3; reaction energy 21.7 ± 0.8 kcal/mol   Ea = 41.9 ± 0.9 kcal/mol